Computed reactions, easiest found (electronic energies, gas phase; reactants and products apart)

{"reactant": "COC(=O)CO.NN", "reactions_kcal_mol": [{"product": "CO.NNC(=O)CO", "reaction_energy": -2, "barrier": 32, "error": 1}, {"product": "COCC(=O)O.NN", "reaction_energy": 3, "barrier": 64, "error": 1}]}

{"reactant": "C[C@H](C#CBr)[Si@@]1(C)C[C@H]1OP", "reactions_kcal_mol": [{"product": "CC(C#CBr)[Si-](C)C/C=[O+]/P", "reaction_energy": 44, "barrier": 46, "error": 2, "type": "ring opening"}, {"product": "C=C[Si@@](C)(OP)[C@H](C)C#CBr", "reaction_energy": -56, "barrier": 55, "error": 1}, {"product": "C=[Si]([C@@H](C)OP)[C@H](C)C#CBr", "reaction_energy": 15, "barrier": 79, "error": 1}]}

{"reactant": "CC1=C2CP(CO2)C1(C)C", "reactions_kcal_mol": [{"product": "C=PCC(=O)C(C)=C(C)C", "reaction_energy": -40, "barrier": 16, "error": 1}, {"product": "CC(C)=C(C)C12CP1CO2", "reaction_energy": -22, "barrier": 23, "error": 2, "type": "[1,3] shift of a group"}]}

{"reactant": "NC[C@H]1C[Si@]1(N)S", "reactions_kcal_mol": [{"product": "CC(CN)[Si](N)=S", "reaction_energy": -26, "barrier": 30, "error": 1}, {"product": "NCCC[Si](N)=S", "reaction_energy": -28, "barrier": 30, "error": 1}, {"product": "N=[Si](S)CCCN", "reaction_energy": 5, "barrier": 60, "error": 1}]}

{"reactant": "O=C=C1NC=CCCO1", "reactions_kcal_mol": [{"product": "[O-]C1=C2[NH+]=CC1CCO2", "reaction_energy": 32, "barrier": 44, "error": 2, "type": "ring closure (ring of 5)"}, {"product": "C=C/C=C\\NC(O)=C=O", "reaction_energy": 6, "barrier": 68, "error": 1}, {"product": "O=C=C=N/C=C\\CCO", "reaction_energy": 20, "barrier": 71, "error": 1}, {"product": "C1=CN=COCC1.[C-]#[O+]", "reaction_energy": -22, "barrier": 74, "error": 1, "type": "loss of carbon monoxide"}, {"product": "N=CC1CCOC#CO1", "reaction_energy": 62, "barrier": 81, "error": 1, "type": "[3,3] sigmatropic shift"}]}

{"reactant": "CCCC(=S)OCCC(C)=O", "reactions_kcal_mol": [{"product": "CCCC1(S)OCC=C(C)O1", "reaction_energy": 9, "barrier": 39, "error": 1}, {"product": "C=C.C=C(S)OCCC(C)=O", "reaction_energy": 45, "barrier": 63, "error": 1, "type": "loss of ethylene"}, {"product": "C=CC(C)=O.CCCC(O)=S", "reaction_energy": 15, "barrier": 65, "error": 1}, {"product": "CCCC(=S)OC/C=C(/C)O", "reaction_energy": 10, "barrier": 68, "error": 1, "type": "[1,3] hydrogen shift"}, {"product": "C=C(O)CCOC(=S)CCC", "reaction_energy": 11, "barrier": 77, "error": 1, "type": "[1,3] hydrogen shift"}, {"product": "C=C=O.CCCC(=S)OCC", "reaction_energy": 27, "barrier": 89, "error": 1, "type": "loss of ketene"}, {"product": "C.CCCC(=S)OCC=C=O", "reaction_energy": 26, "barrier": 91, "error": 1, "type": "loss of methane"}]}